Calculated relative energies of isomers, kcal/mol (electronic energies, gas phase; best shapes found; machine-learned potential, ±0.5 kcal/mol)

isomer,energy
COC(=O)CC(=O)CC(=O)OC,0.0
COC(=O)/C=C(/O)CC(=O)OC,3.1
COC(=O)CC(=O)/C=C(\O)OC,7.1
COC1=CC(=O)CC(O)(OC)O1,24.5